Calculated relative energies of isomers, kJ/mol (gas phase, no zero-point energy; best shapes found; from a machine-learned potential, ±3 kJ/mol)

isomer,energy
CC1(C)COC=CC1=O,0
C=C(C)/C(=C\C=O)OC,110
COC1=C(C)COC=C1,122
COC1=C[C@@H]2O[C@@H]2[C@@H]1C,146

isomer,energy
C[S+](C)C[Si](C)([O-])Cl,0
CS(=O)C[Si](C)(C)Cl,23
[CH2-][S+](C)O[Si](C)(C)Cl,31
C[S+](O)[CH-][Si](C)(C)Cl,112
[CH2-][S+](O)C[Si](C)(C)Cl,143

isomer,energy
CC/C=C(\B(C)S)C(C)C,0
CC/C=C(/C)B(S)C(C)C,12
CC/C=C(\S)B(C)C(C)C,84
CCC(C=S)B(C)C(C)C,103
CB(C(C)C)C(S)C1CC1,150

isomer,energy
O=C[C@@H]1CNC[C@H]1F,0
OC(F)N1CC=CC1,3
O[C@@H]1[C@@H]2CN1C[C@H]2F,99

isomer,energy
C=CC(=C)/C=C(/C)N=C=O,0
CC1=CC/C1=C(\C)N=C=O,20
C=CC(C)=C=C(C)N=C=O,54
C=CC1=C(/C(C)=N\C=O)C1,177

isomer,energy
CC#CCC/C=C(/C)[SiH3],0
C=C=CCC/C=C(/C)[SiH3],18
C=C=C1CC[C@@H]1[C@H](C)[SiH3],37